Calculated relative energies of isomers, kcal/mol (gas phase, no zero-point energy; best shapes found; ±0.8 kcal/mol)

CC(OS(C)(=O)=O)c1cccs1 < C=S(=O)(O)OC(C)c1cccs1 < C=S1(=O)OC(C)C2(CC=CS2)O1 < C=S1(=O)OC(C)C2SC=CC2O1
0.0, 48.4, 57.8, 58.6